Computed reactions and their energies (gas phase, electronic energies; relative to separate molecules; ±0.5 kcal/mol)

From C=C/C=C/OC.COCC(C)=O
- COC[C@@]1(C)OCC=C[C@H]1OC: ΔE -15.7 kcal/mol  ([4+2] cycloaddition)
- C=CCC(OC)OC(=C)COC: ΔE -2.1 kcal/mol  (addition)
- C=CCC(OC)O/C(C)=C\OC: ΔE -3.4 kcal/mol  (addition)
- C=C=C[C@@H](OC)[C@@](C)(O)COC: ΔE 2.6 kcal/mol  (addition)
- COC=C=CCOC(C)COC: ΔE 17.1 kcal/mol  (addition)
- C=C(/C=C/OC)C(C)(O)COC: ΔE -9.5 kcal/mol  (addition)